Computed reactions and their energies (gas phase, electronic energies; relative to separate molecules; ±3 kJ/mol)

# CC1(CF)CC1.NC1CBS1
- C[C@@H](CF)C[C@H]1BS[C@@H](N)C1: ΔE = -168 kJ/mol
- CC(C)(CF)CB1CC(N)S1: ΔE = -166 kJ/mol